Computed barriers for different R in [R]CS(=O)(=O)Cl with 1,3-butadiene (addition) (electronic energies, gas phase; relative to separate molecules; closed-shell steps only; lowest routes found; from a machine-learned potential, ±0.8 kcal/mol)

R = fluoro: C=CC=C.O=S(=O)(Cl)CF → C=CC(C)OS(=O)(Cl)=CF

| R | barrier (kcal/mol) | reaction energy (kcal/mol) |
|---|---|---|
| carboxy | 42.3 | 18.4 |
| chloromethyl | 51.4 | 28.5 |
| cyclopropyl | 53.4 | 30.5 |
| fluoro | 54.5 | 35.9 |
| aminomethyl | 54.5 | 30.3 |
| hydroxy | 56.5 | 33.7 |